Calculated reactions, lowest barriers found (gas phase, electronic energies; reactants and products apart; ±0.5 kcal/mol)

# C/C(S)=C(/N)Cl.F/C=C1/OC1=S
* CC(=S)[C@](N)(Cl)[C@H](F)[C@@H]1OC1=S, energy change -39.0 kcal/mol; activation energy 17.4 kcal/mol  (addition)

# N#C/N=C\CCO
* C=CNC#N.C=O, energy change 21.9 kcal/mol; activation energy 45.6 kcal/mol  (loss of formaldehyde)
* C=C/C=N\C#N.O, energy change 8.4 kcal/mol; activation energy 49.0 kcal/mol  (loss of water)
* N#CNC1CCO1, energy change 7.3 kcal/mol; activation energy 55.1 kcal/mol
* N=C=N/C=C/CO, energy change 6.2 kcal/mol; activation energy 59.1 kcal/mol  ([1,5] hydrogen shift)
* C=CN=C=NCO, energy change 11.2 kcal/mol; activation energy 65.1 kcal/mol  ([1,5] shift of a group)
* C=CO.C=NC#N, energy change 25.8 kcal/mol; activation energy 66.8 kcal/mol
* C/C=N\C#N.C=O, energy change 17.2 kcal/mol; activation energy 91.7 kcal/mol  (loss of formaldehyde)
* CC(O)/C=N\C#N, energy change -1.5 kcal/mol; activation energy 102.2 kcal/mol